Easiest reactions found, calculated (gas phase, no zero-point energy; relative to separate molecules; closed-shell steps only)

From C=CC(C)(C)/C(C)=C/OC
* C=C1[C@H](OC)[C@@H](C)C1(C)C, energy change 7 ± 2 kJ/mol, activation energy 368 ± 9 kJ/mol

* * *

From C=C(P)/C=C\S.N=C1C=CO1
* N=C1OCC1CC(=P)/C=C\S, energy change -162 ± 3 kJ/mol, activation energy 94 ± 3 kJ/mol
* C=C(P)[C@H](C=S)[C@@]1(N)C=CO1, energy change -76 ± 3 kJ/mol, activation energy 103 ± 3 kJ/mol
* PC1=C[C@H](S)N[C@]2(C=CO2)C1, energy change -155 ± 3 kJ/mol, activation energy 146 ± 3 kJ/mol